[3+2] cycloaddition, calculated (electronic energies, gas phase; relative to separate molecules)

reaction energy in kJ/mol
CN=[N+]=[N-].O=C/C=C\[SiH3] → CN1N=N[C@H](C=O)[C@@H]1[SiH3]: -97 ± 3
CN=[N+]=[N-].O=C/C=C\[SiH3] → CN1N=NOC1/C=C\[SiH3]: 20 ± 3
C#CC/C=C/C=O.C=[N+](C)[O-] → CN1CC(C/C=C/C=O)=CO1: -193 ± 3
C=CC=O.O=[O+][O-] → C=CC1OOOO1: 41 ± 2
C#[N+][O-].O=C/C=C/B(O)O → OB(O)/C=C/C1OC=NO1: -136 ± 3
C#[N+][O-].C=CC=O → O=CC1CC=NO1: -178 ± 2
C=[N+]=[N-].CP(C)/C=C/C=O → CP(C)/C=C/C1N=NCO1: -83 ± 3
C=[N+](C)[O-].N/C=C/C=O → CN1C[C@H](C=O)[C@@H](N)O1: -106 ± 3
O=C/C=C/C(F)(F)F.[N-]=[N+]=N → O=C[C@H]1N=NN[C@@H]1C(F)(F)F: -95 ± 3
C=CC=O.O=[N+]([O-])O → O=CC1CON(O)O1: -21 ± 3
COc1ccc(CN)cc1.O=[O+][O-] → COC1=C[C@H]2OOO[C@@]2(CN)C=C1: -121 ± 4
C#[N+][O-].O=C/C=C/B(O)O → O=C[C@H]1ON=C[C@@H]1B(O)O: -174 ± 3
C=[O+][O-].O=C/C=C/CF → O=C[C@H]1OOC[C@@H]1CF: -265 ± 3
C=[N+](C)[O-].O=C/C=C\CCl → CN1COC(/C=C\CCl)O1: -71 ± 3
C=[N+]=[N-].O=C/C=C/CCO → OCC/C=C/C1CN=NO1: -35 ± 3